Loss of formaldehyde: 6 computed examples (gas phase, no zero-point energy; products apart; closed-shell steps only; machine-learned potential)

barrier, reaction energy in kJ/mol
O=C1[C@@H](CO)CC[C@@H]1B(O)O | C=O.OB(O)C1CCC=C1O | 178 ± 3 | 142 ± 3
CO[C@@H]1C=C[C@@H](N)[C@H]1C | C=O.C[C@H]1C=CC[C@H]1N | 205 ± 3 | 44 ± 3
CO[C@@H]1CC[C@@H](O)C1=O | C=O.OC1=CCCC1O | 248 ± 2 | 75 ± 2
C/C(OC=O)=C(/N)O | C=O.CC(=O)C(=N)O | 252 ± 2 | 53 ± 2
O=C1[C@@H](CO)CC[C@@H]1c1ccccc1 | C=O.O=C1CCCC1c1ccccc1 | 395 ± 3 | 92 ± 2
COC1=NC(C)(CO)C1 | C=O.COC1=NC(C)C1 | 404 ± 3 | 101 ± 3